Calculated start, saddle point and product (gas phase, no zero-point energy; ±0.5 kcal/mol)

NCC(S)N=C=O → O=C1NC([S-])C[NH2+]1

Start (Å)
N -0.63 -0.29 1.38
C -0.78 0.38 0.10
C 0.12 -0.29 -0.93
S -0.07 0.48 -2.56
N 1.49 -0.30 -0.51
C 1.99 -0.45 0.58
O 2.65 -0.58 1.54
H -1.21 -1.11 1.44
H -0.88 0.31 2.15
H -0.46 1.41 0.21
H -1.80 0.38 -0.29
H -0.21 -1.32 -1.10
H 0.37 1.69 -2.18

Saddle point (Å), 41.5 kcal/mol above the start
N -0.20 -0.20 1.22
C -1.02 0.22 0.06
C -0.18 -0.23 -1.13
S 0.02 0.97 -2.47
N 1.21 -0.23 -0.65
C 1.35 -0.07 0.65
O 2.19 0.14 1.47
H -0.37 -1.16 1.51
H -0.28 0.40 2.04
H -1.08 1.30 0.07
H -2.02 -0.22 0.09
H -0.47 -1.23 -1.48
H 1.42 0.62 -1.58

Product (Å), 23.2 kcal/mol from the start
N -0.21 -0.17 1.18
C -1.03 0.28 -0.01
C -0.19 -0.13 -1.21
S -0.39 0.95 -2.59
N 1.18 -0.09 -0.61
C 1.27 -0.03 0.70
O 2.13 0.08 1.52
H -0.38 -1.14 1.42
H -0.31 0.40 2.02
H -1.08 1.37 0.03
H -2.01 -0.16 0.02
H -0.39 -1.17 -1.46
H 1.97 0.12 -1.20

Changing bonds at start, saddle and product (Å; atoms numbered as listed): S4–H13 1.34, 1.70, 2.86; N1–C6 2.74, 1.66, 1.56; N5–H13 2.83, 1.28, 1.01